[R]CC(=O)Cl with pyrrole (addition): computed barriers for 5 substituents R (gas phase, electronic energies; relative to separate molecules; lowest routes found; ±0.8 kcal/mol)

R = methylthio: CSCC(=O)Cl.c1cc[nH]c1 → CSC[C@@](O)(Cl)[C@@H]1C=CN=C1

R,barrier relative to R = H / kcal/mol,reaction energy / kcal/mol
methylthio,-1.4,+7.3
trifluoromethoxy,-0.6,+5.1
acetyl,-0.3,+2.8
H,0.0,+9.2
fluoromethyl,+4.2,+10.0
(R = H: 50.2 kcal/mol)